Addition, calculated barrier and reaction energy (electronic energies, gas phase; relative to separate molecules; closed-shell steps only)

barrier, reaction energy in kJ/mol
CSC(=S)CO.O/C=C(/F)S | CS[C@H](CO)S[C@H](O)C(F)=S | 88 ± 3 | -78 ± 3
C/C(O)=C(\O)S.C=NOC(=O)F | C=NO[C@](O)(F)[C@@](C)(O)C(O)=S | 102 ± 4 | -82 ± 4
NCC(=S)CCl.O/C=C(\F)CP | N/C=C(/CCl)S[C@H](O)[C@@H](F)CP | 113 ± 4 | -124 ± 4
N/C=C(\F)PF.O=CCC1CC1 | N=C[C@](F)(PF)[C@H](O)CC1CC1 | 118 ± 4 | -45 ± 4
C1=NCCOC1.ClC1=NSCC1 | ClC1=CCSN1C1COCCN1 | 121 ± 4 | -18 ± 4
CC1(F)SN=CC1=O.O=NSC1=CC1 | C[C@]1(F)SN=C[C@@]1(O)C1(SN=O)C=C1 | 123 ± 4 | -60 ± 4
CSC(=S)CO.O/C=C(/F)S | CS[C@H](CO)S[C@@](F)(S)C=O | 134 ± 3 | -53 ± 3
C/C=N/CC=N.ONc1co[nH][nH]o1 | C[C@H](NCC=N)[C@@H]1ONNO/C1=N/O | 136 ± 4 | -102 ± 4
C#CSC(F)=S.CC(C)C(=O)F | CC(C)=C(F)O/C=C/SC(F)=S | 171 ± 4 | -43 ± 4
C=C(Cl)C=N.CC1=C(S)C1F | C[C@](Cl)(C=N)CC1=C(S)[C@@H]1F | 186 ± 9 | -107 ± 3
C=C(Cl)C=O.OCCC(S)Br | O=C[C@H](Cl)COCC[C@H](S)Br | 187 ± 3 | -59 ± 3
C=C(C)/C=C/O.ClC1(Br)CNO1 | CC(C)=C[C@H](O)[C@H]1NO[C@]1(Cl)Br | 211 ± 4 | -89 ± 4
C[SiH](O)PO.O=C(F)OCS | C[Si@H](O)P(O)O[C@@H](F)OCS | 219 ± 3 | -57 ± 3
BC(=C)CC=C.COCNO | BC(=C)CC(C)N(O)COC | 228 ± 3 | -93 ± 3
CCOC(=O)O.N=C=CNN | CCOC(O)OC(=N)/C=N/N | 259 ± 3 | -86 ± 3